Calculated barriers (gas phase, no zero-point energy; ±0.6 kcal/mol)

{
 "reactant": "C/C(N)=C(/C=N)C(C)C",
 "reactions_kcal_mol": [
  {
   "product": "CC(=N)/C(=C\\N)C(C)C",
   "barrier": 8.0,
   "type": "[1,5] hydrogen shift"
  }
 ]
}